Easiest reactions found, calculated (electronic energies, gas phase; products apart; closed-shell steps only; from a machine-learned potential)

Start: B/C(=N/O)C(=O)C(=O)CBr
→ [O-]C1=C(CBr)OB/C1=[NH+]/O: reaction energy -16 ± 9 kJ/mol; activation energy 240 ± 3 kJ/mol
→ B/C(=N/O)C1(O)O/C1=C/Br: reaction energy 151 ± 3 kJ/mol; activation energy 241 ± 3 kJ/mol
Start: C#CN(O)CCC
→ C=C=NO.C=CC: reaction energy 15 ± 2 kJ/mol; activation energy 198 ± 2 kJ/mol  (loss of propene)
→ CCCN=C=CO: reaction energy -176 ± 2 kJ/mol; activation energy 203 ± 9 kJ/mol  ([1,3] shift of a group)
→ C=C=[N+]([O-])CCC: reaction energy -2 ± 2 kJ/mol; activation energy 222 ± 2 kJ/mol  ([1,4] hydrogen shift)
→ CCCN1C=C1O: reaction energy -9 ± 2 kJ/mol; activation energy 238 ± 11 kJ/mol
Start: C[C@]1(F)C=C[C@H](O)OO1
→ CC(O)(F)/C=C\C(=O)O: reaction energy -311 ± 3 kJ/mol; activation energy 208 ± 9 kJ/mol
→ CC(F)(/C=C\C=O)OO: reaction energy 46 ± 3 kJ/mol; activation energy 217 ± 3 kJ/mol
→ C=CC(C)(F)OOC=O: reaction energy 9 ± 3 kJ/mol; activation energy 378 ± 3 kJ/mol
Start: CC1(Cl)C=CCCO1
→ C=C1C=CCCO1.Cl: reaction energy 78 ± 2 kJ/mol; activation energy 138 ± 2 kJ/mol  (loss of hydrogen chloride)
→ CC1=CC=CCO1.Cl: reaction energy 71 ± 2 kJ/mol; activation energy 142 ± 2 kJ/mol  (loss of hydrogen chloride)
→ ClCC1C=CCCO1: reaction energy 31 ± 2 kJ/mol; activation energy 284 ± 2 kJ/mol
→ C=C/C=C\C(C)(O)Cl: reaction energy 54 ± 2 kJ/mol; activation energy 324 ± 2 kJ/mol
→ C=C(Cl)/C=C\CCO: reaction energy 90 ± 2 kJ/mol; activation energy 325 ± 2 kJ/mol
Start: CC#CC1ON1C
→ CC#C/C=[N+](\C)[O-]: reaction energy -62 ± 2 kJ/mol; activation energy 143 ± 9 kJ/mol  (ring opening)
→ CC#CC(=O)NC: reaction energy -286 ± 2 kJ/mol; activation energy 167 ± 9 kJ/mol
→ C=NC(O)C#CC: reaction energy -170 ± 2 kJ/mol; activation energy 201 ± 2 kJ/mol
→ CC1=C=CN(C)O1: reaction energy -27 ± 2 kJ/mol; activation energy 276 ± 2 kJ/mol  ([1,3] shift of a group)
→ C=C=C=CN(C)O: reaction energy 12 ± 2 kJ/mol; activation energy 283 ± 2 kJ/mol
Start: BCCC([SiH3])C(=N)CC
→ BC([SiH3])C(=N)CC.C=C: reaction energy 88 ± 3 kJ/mol; activation energy 192 ± 3 kJ/mol  (loss of ethylene)
→ BCC[C@H]1[SiH2]N[C@H]1CC: reaction energy -33 ± 3 kJ/mol; activation energy 345 ± 3 kJ/mol
→ BCC/C([SiH3])=C(/N)CC: reaction energy 20 ± 3 kJ/mol; activation energy 359 ± 3 kJ/mol  ([1,3] hydrogen shift)
→ BCCC=[SiH2].CCC=N: reaction energy 204 ± 3 kJ/mol; activation energy 375 ± 3 kJ/mol
→ BCCC[SiH3].CCC#N: reaction energy 20 ± 3 kJ/mol; activation energy 420 ± 3 kJ/mol
→ BCCC([SiH3])C#N.CC: reaction energy 33 ± 3 kJ/mol; activation energy 426 ± 3 kJ/mol  (loss of ethane)